Calculated reaction energies (gas phase, no zero-point energy; relative to the pair in contact; products in contact; ±0.5 kcal/mol)

C=CC[CH:1]=C=O.[NH4+:2] → C=CC[CH2:1]C#[O+].[NH3:2] (hydrogen transfer between molecules): broken N2-H3; formed C1-H3; energy change -1.7 kcal/mol

C=CCC=[C:1]=[O:2].[NH4+:3] → C=CC/C=[C:1](\[OH:2])[NH3+:3] (addition): broken N3-H4; formed C1-N3, O2-H4; energy change -10.5 kcal/mol

O=C=CC[CH:1]=[CH2:2].[NH4+:3] → O=C=CC[CH2:1][CH2:2][NH3+:3] (addition): broken N3-H4; formed C1-H4, C2-N3; energy change -21.1 kcal/mol